Calculated start, saddle point and product (gas phase, no zero-point energy; ±3 kJ/mol)

C/C=C1/N[C@H](C)[C@@H](Br)S1 → Br.C/C=C1/NC(C)=CS1 (loss of hydrogen bromide)

Start (Å)
C -0.15 -2.16 -2.23
C -0.53 -1.73 -0.85
C -0.03 -0.68 -0.20
N -0.29 -0.37 1.16
C 0.07 1.01 1.44
C -1.04 1.97 1.06
C 1.35 1.30 0.64
Br 2.92 0.58 1.60
S 1.09 0.51 -0.94
H 0.29 -3.15 -2.21
H 0.58 -1.48 -2.68
H -1.02 -2.21 -2.88
H -1.25 -2.33 -0.30
H 0.23 -1.00 1.75
H 0.28 1.10 2.51
H -1.23 1.93 -0.02
H -0.80 2.99 1.34
H -1.95 1.67 1.57
H 1.57 2.35 0.51

Saddle point (Å), 173 kJ/mol above the start
C 0.22 -2.52 -2.18
C -0.45 -1.91 -0.99
C -0.22 -0.69 -0.51
N -0.82 -0.03 0.57
C -0.07 1.13 1.03
C -0.91 2.20 1.69
C 0.80 1.52 -0.04
Br 2.81 0.78 2.24
S 0.96 0.41 -1.25
H 0.71 -3.45 -1.92
H 0.98 -1.86 -2.61
H -0.51 -2.74 -2.97
H -1.19 -2.51 -0.47
H -1.08 -0.66 1.32
H 0.79 0.84 1.77
H -1.66 2.59 1.01
H -0.27 3.01 2.03
H -1.41 1.79 2.57
H 1.41 2.41 -0.02

Product (Å), +31 kJ/mol from the start
C 0.39 -2.61 -1.95
C -0.37 -1.89 -0.89
C -0.20 -0.59 -0.61
N -0.89 0.15 0.36
C -0.39 1.41 0.60
C -0.95 2.22 1.71
C 0.58 1.76 -0.26
Br 2.18 -0.13 2.52
S 0.93 0.50 -1.43
H 0.73 -3.59 -1.60
H 1.28 -2.05 -2.24
H -0.20 -2.77 -2.85
H -1.12 -2.43 -0.33
H -1.34 -0.36 1.11
H 1.69 0.70 1.47
H -2.03 2.32 1.60
H -0.50 3.21 1.73
H -0.75 1.74 2.67
H 1.07 2.72 -0.33

Changing bonds at start, saddle and product (Å; atoms numbered as listed): C5–H15 1.09, 1.17, 2.36; C7–Br8 1.97, 3.12, 3.73; Br8–H15 2.83, 2.08, 1.43


[O-]NCc1ccc(F)cc1 → ONCc1[c-]cc(F)cc1 ([1,5] hydrogen shift)

Start (Å)
C 0.61 -1.70 -0.70
N -0.41 -2.70 -0.40
O -1.58 -2.39 -1.14
C 0.33 -0.30 -0.20
C -0.99 0.14 -0.05
C -1.26 1.41 0.44
C -0.20 2.25 0.75
F -0.46 3.51 1.21
C 1.11 1.86 0.62
C 1.37 0.57 0.14
H 0.70 -1.70 -1.79
H 1.57 -2.03 -0.28
H -0.65 -2.56 0.59
H -1.75 -0.59 -0.34
H -2.27 1.77 0.57
H 1.91 2.54 0.89
H 2.40 0.24 0.04

Saddle point (Å), 33 kJ/mol above the start
C 0.61 -1.67 -0.69
N -0.46 -2.63 -0.37
O -1.66 -2.15 -1.00
C 0.35 -0.27 -0.19
C -1.01 0.11 -0.06
C -1.26 1.40 0.42
C -0.21 2.25 0.73
F -0.49 3.51 1.18
C 1.12 1.88 0.62
C 1.39 0.59 0.15
H 0.71 -1.68 -1.78
H 1.55 -2.06 -0.26
H -0.63 -2.52 0.63
H -1.66 -1.01 -0.56
H -2.27 1.76 0.56
H 1.90 2.57 0.89
H 2.42 0.27 0.07

Product (Å), +24 kJ/mol from the start
C 0.60 -1.64 -0.69
N -0.42 -2.63 -0.37
O -1.62 -2.27 -1.09
C 0.30 -0.24 -0.16
C -1.05 0.14 -0.02
C -1.24 1.45 0.47
C -0.17 2.28 0.77
F -0.42 3.55 1.23
C 1.14 1.89 0.64
C 1.37 0.59 0.16
H 0.69 -1.63 -1.78
H 1.55 -2.00 -0.28
H -0.67 -2.48 0.60
H -1.76 -1.32 -0.75
H -2.24 1.85 0.63
H 1.95 2.56 0.90
H 2.40 0.25 0.06

Bond lengths, start to saddle to product (Å; atoms in order): C5–H14 1.09, 1.39, 1.79; O3–H14 1.98, 1.22, 1.02


[O-]NCOC(F)(F)F → C1NO1.[O-]C(F)(F)F

Start (Å)
C -0.54 0.77 -0.39
N 0.74 1.24 -0.73
O 1.53 1.43 0.42
O -0.67 -0.72 -0.47
C -0.13 -1.46 0.48
F 1.19 -1.59 0.41
F -0.43 -1.07 1.73
F -0.63 -2.72 0.35
H -1.28 1.07 -1.13
H -0.82 1.04 0.63
H 0.61 2.13 -1.21

Saddle point (Å), 6 kJ/mol above the start
C -0.28 0.75 -0.26
N 0.41 1.56 -1.17
O -0.55 2.61 -0.82
O 0.60 -0.75 -0.22
C 0.14 -1.62 0.59
F 0.11 -1.23 1.91
F 0.86 -2.77 0.58
F -1.15 -2.01 0.34
H -0.23 1.01 0.79
H -1.22 0.40 -0.63
H 1.29 1.84 -0.73

Product (Å), -142 kJ/mol from the start
C -1.42 0.79 -0.92
N -0.18 1.12 -1.55
O -0.95 2.09 -0.68
O 1.52 -0.27 0.26
C 1.18 -1.08 1.12
F 1.19 -0.62 2.45
F 1.93 -2.25 1.21
F -0.14 -1.59 1.01
H -1.39 0.12 -0.07
H -2.28 0.72 -1.57
H 0.54 0.76 -0.91

Bond lengths, start to saddle to product (Å; atoms in order): C1–O4 1.49, 1.74, 3.34; C1–O3 2.31, 1.95, 1.40